Calculated reaction energies (gas phase, electronic energies; products apart; from a machine-learned potential, ±0.6 kcal/mol)

reactant: NCC(C=O)/C=C/O
product: C=N.O/C=C/C=C/O
reaction energy: 27 kcal/mol

reactant: NCC(C=O)/C=C/O
product: NC[C@H]1[C@H](O)[C@@H]1C=O
reaction energy: 9 kcal/mol

reactant: NCC(C=O)/C=C/O
product: O/C=C/[C@H]1CN[C@H]1O
reaction energy: 11 kcal/mol

reactant: NCC(C=O)/C=C/O
product: C=N.O=C/C=C/CO
reaction energy: 24 kcal/mol

reactant: NCC(C=O)/C=C/O
product: C=N.O=C/C=C\CO
reaction energy: 26 kcal/mol

reactant: NCC(C=O)/C=C/O
product: NCC1=COC(O)C1
reaction energy: -7 kcal/mol

reactant: NCC(C=O)/C=C/O
product: C=N.O=CC/C=C/O
reaction energy: 23 kcal/mol


reactant: COC(=O)/C=C\CC=O
product: CO.O=C=C/C=C/C=O
reaction energy: 34 kcal/mol

reactant: COC(=O)/C=C\CC=O
product: COC1=CCCC(=O)O1
reaction energy: -3 kcal/mol


reactant: COC/C=C\C(C=O)OC(C)=O
product: C=CCC(C=O)OC(C)=O.C=O
reaction energy: 8 kcal/mol

reactant: COC/C=C\C(C=O)OC(C)=O
product: C=O.CO/C=C\C=C/OC(C)=O
reaction energy: 21 kcal/mol